Loss of methane: 25 computed examples (gas phase, no zero-point energy; products apart; closed-shell steps only; from a machine-learned potential)

barrier, reaction energy in kcal/mol
CO/C(CSC)=N\Cc1ccccc1 → C.CSCC(=O)/N=C/c1ccccc1: 65.5 ± 1.0, -8.2 ± 1.0
CO/C(CCF)=N\CCC(C)=O → C.CC(=O)C/C=N\C(=O)CCF: 68.4 ± 0.8, -3.7 ± 0.8
COC(=O)C/N=C(/C)OC → C.COC(=O)/C=N/C(C)=O: 70.7 ± 0.8, 2.0 ± 0.7
CO/C(C)=N\CCCl → C.CC(=O)/N=C\CCl: 68.2 ± 0.6, -0.2 ± 0.6
CO/C(C)=N\CO → C.CC(=O)/N=C/O: 64.4 ± 0.5, -14.9 ± 0.5
CO/C(C)=N\CC(C)=O → C.CC(=O)/C=N/C(C)=O: 68.0 ± 0.7, -1.3 ± 0.6
C/N=C(/CC#N)OC → C.C=NC(=O)CC#N: 66.1 ± 0.6, -1.1 ± 0.6
CCN([SiH2]C)C(Br)N=N → C.CCN1[SiH2]N=NC1Br: 67.1 ± 0.6, 2.5 ± 0.6
CO/C(C[N+](=O)[O-])=N\CCO → C.O=C(C[N+](=O)[O-])/N=C\CO: 71.8 ± 0.8, 1.0 ± 0.8
C[C@@H](O)NC[C@@H](N)P → C.NC(P)CNC=O: 79.3 ± 0.6, -4.8 ± 0.6
CO/C(C)=N\Cc1ccc(F)cc1 → C.CC(=O)/N=C/c1ccc(F)cc1: 65.6 ± 0.9, -7.8 ± 0.9
CO/C(CO)=N\CCC#N → C.N#CC/C=N/C(=O)CO: 70.4 ± 0.7, 0.7 ± 0.7
CCCCC(C)C(C)(C)N → C.CCCCC(C)C(C)=N: 99.6 ± 0.7, 11.4 ± 0.7
CC/C(CCN)=C(\O)Cl → C.C=C(CCN)C(=O)Cl: 63.0 ± 0.7, 1.8 ± 0.6
C=CC/N=C(/CC(F)(F)F)OC → C.C=C/C=N/C(=O)CC(F)(F)F: 65.4 ± 0.9, -8.5 ± 0.8
CO/C(C[Si](C)(C)C)=N\CCC#N → C.C=[Si](C)C/C(=N/CCC#N)OC: 97.6 ± 0.9, 53.6 ± 0.9
CC/N=C(/CC(C)C)OC → C.C/C=N/C(=O)CC(C)C: 65.7 ± 0.7, -7.2 ± 0.7
C=C(C)C(C)(O)/C=C/[SiH3] → C.C=C(C)C(=O)/C=C/[SiH3]: 86.3 ± 0.7, 5.5 ± 0.6
C/N=C(/CC1CC1)OC → C.C=NC(=O)CC1CC1: 68.2 ± 0.7, -0.7 ± 0.6
CC/C(=N/CNC(C)=O)OC → C.CCC(=O)/N=C/NC(C)=O: 65.2 ± 0.8, -4.3 ± 0.8
CO/C(C)=N\CS → C.CC(=O)/N=C/S: 68.3 ± 0.5, -6.3 ± 0.5
COC/N=C(\N)CCN → C.NCC/C(N)=N/C=O: 95.0 ± 2.1, -16.0 ± 0.6
CC/N=C1\C[C@@H]2CO[C@H]12 → C.C=NC1=C[C@@H]2CO[C@H]12: 83.4 ± 0.6, 24.0 ± 0.6
C#CC/C(=N/CS(C)(=O)=O)OC → C.C#CCC(=O)/N=C/S(C)(=O)=O: 70.5 ± 0.9, 5.8 ± 0.8
CCC/C(=N/CC)OC → C.C/C=N/C(=O)CCC: 67.2 ± 0.6, -5.7 ± 0.6